Loss of hydrogen cyanide, calculated barrier and reaction energy (gas phase, no zero-point energy; products apart; closed-shell steps only)

(barrier, reaction energy; kcal/mol)
CC/C(=C\F)CC=N | C#N.CC/C(C)=C\F | 100 ± 1 | 8 ± 1
C=C=C=NC(ON=C)OOC | C#N.C=C=C=NC(O)OOC | 56 ± 1 | -27 ± 1
CCC(C=N)/C(Cl)=N/C | C#N.CC/C=C(\Cl)NC | 37 ± 1 | 17 ± 1
C=NC(C)(C)C#N | C#N.CC(C)=C=N | 56 ± 1 | 29 ± 1
C=NC1(Cl)CCC(O)=CC1=O | C#N.OC1=CC(O)=C(Cl)CC1 | 60 ± 1 | 16 ± 1
CCC(C=N)/C(Cl)=N/C | C#N.CCC/C(Cl)=N/C | 96 ± 1 | 8 ± 1
C=C1CC(=S)OC1(C)C=N | C#N.CC1=C(C)OC(=S)C1 | 108 ± 2 | 4 ± 1
C=NC(C)C=C=CC | C#N.C/C=C\C=C/C | 42 ± 1 | -11 ± 1
NC1=C=CN=C1 | C#N.NC1=C=C1 | 59 ± 2 | 8 ± 2
CC1OCCC(C=N)=C1F | C#N.CC1OCCC=C1F | 106 ± 1 | 14 ± 1